Calculated relative energies of isomers, kJ/mol (gas phase, no zero-point energy; best shapes found; from a machine-learned potential, ±3 kJ/mol)

CN1CC(=O)[C@@H](Cl)[C@@H](N)O1  0
CN(C)O[C@@H]1NC(=O)[C@@H]1Cl  38
CN(C)OC(N)C(Cl)=C=O  114

---

C=CC=C=C=C(C)N  0
CC(N)C#CC1C=C1  151
CC1N/C1=C/C1C=C1  181